C=CC(=O)CCl with 6 partners: lowest computed barriers found (gas phase, electronic energies; relative to separate molecules; machine-learned potential, ±0.03 eV)

nitrone: CN1CCC(C(=O)CCl)O1, barrier 0.16 eV, ΔE -1.40 eV
phosphaethene: ClCC1=CCPCO1, barrier 0.35 eV, ΔE -1.32 eV
formic acid: C=CC(O)(CCl)OC=O, barrier 0.44 eV, ΔE -0.34 eV
formonitrile oxide: O=C(CCl)C1C=NOC1, barrier 0.47 eV, ΔE -1.79 eV
hydroxyborane: C=CC(CCl)OBO, barrier 0.56 eV, ΔE -2.21 eV
isoprene: C=C(C)C1CCC=C(CCl)O1, barrier 0.89 eV, ΔE -1.16 eV